Lowest calculated barriers found (electronic energies, gas phase; relative to the pair in contact; products in contact; from a machine-learned potential, ±0.6 kcal/mol)

Reactions of C=[N+]([O-])[O-].N/C=C\CCl
- C=CC=N.C=[N+]([O-])O.[Cl-]: barrier 11 kcal/mol, ΔE 3 kcal/mol

* * *

Reactions of C=CC(=O)C=C.CS[O-]
- C=C/C([O-])=C/C.C=S=O: barrier 20 kcal/mol, ΔE 3 kcal/mol
- C=CC(O)(C=C)S(=C)[O-]: barrier 20 kcal/mol, ΔE 17 kcal/mol
- C=[C-]C(O)(C=C)S(C)=O: barrier 51 kcal/mol, ΔE 37 kcal/mol
- C=CC(C=C)(OC)S[O-]: barrier 60 kcal/mol, ΔE 14 kcal/mol
- C#C.C=C/C(O)=S(\C)[O-]: barrier 67 kcal/mol, ΔE 59 kcal/mol
- [CH-]=CC(O)(C=C)S(C)=O: barrier 90 kcal/mol, ΔE 46 kcal/mol